Calculated barriers for different R in [R]C1=CC(=O)C=CC1=O with ozone ([3+2] cycloaddition) (electronic energies, gas phase; relative to separate molecules; lowest routes found; from a machine-learned potential)

R = amino: NC1=CC(=O)C=CC1=O.O=[O+][O-] → NC1=CC(=O)[C@H]2OOO[C@H]2C1=O

R,barrier / kcal/mol,reaction energy / kcal/mol
amino,4.7 ± 0.9,-43.5 ± 0.8
hydroxy,5.7 ± 0.5,-42.3 ± 0.5
hydroxymethyl,5.8 ± 0.6,-42.0 ± 0.6
ethynyl,5.9 ± 0.6,-42.0 ± 0.6
chloro,6.0 ± 0.8,-41.8 ± 0.9
methylsulfonyl,6.2 ± 1.1,-41.4 ± 1.1
trifluoromethyl,6.3 ± 1.1,-41.0 ± 1.1
isopropyl,6.3 ± 0.6,-43.2 ± 0.6
2-hydroxyethyl,6.8 ± 0.6,-42.2 ± 0.6
trifluoromethoxy,7.7 ± 1.1,-39.9 ± 1.1
methoxymethyl,7.9 ± 0.6,-42.6 ± 0.6